Calculated reactions, lowest barriers found (gas phase, electronic energies; products apart; machine-learned potential)

Start: O=C1C=COC2OCN12
- C=O.O=c1ccocn1: ΔE 2.4 ± 0.7 kcal/mol, barrier 34.0 ± 0.6 kcal/mol
- C=NC(=O)/C=C\OC=O: ΔE -5.4 ± 0.7 kcal/mol, barrier 34.6 ± 0.6 kcal/mol
Start: CC#CC(C)SOC
- CC=C=C(C)SOC: ΔE -1.4 ± 0.6 kcal/mol, barrier 38.1 ± 0.6 kcal/mol
- CC#CC(C)=S.CO: ΔE 1.9 ± 0.6 kcal/mol, barrier 53.7 ± 0.6 kcal/mol
Start: CN[C@]1([SiH2]C)O[C@H]1C
- CN[C]C(C)O[SiH2]C: ΔE -9.8 ± 0.6 kcal/mol, barrier 9.9 ± 0.6 kcal/mol
- C/N=C(\[SiH2]C)C(C)O: ΔE -16.0 ± 0.6 kcal/mol, barrier 28.5 ± 0.6 kcal/mol
- CN/C(=[SiH]/C)C(C)O: ΔE 5.6 ± 0.6 kcal/mol, barrier 43.0 ± 0.6 kcal/mol
- C=CC(O)(NC)[SiH2]C: ΔE -6.1 ± 0.6 kcal/mol, barrier 67.3 ± 0.6 kcal/mol
Start: CN1C[C@H]2[SiH2][C@]21C=O
- C[NH+]1CC2[SiH-]C21C=O: ΔE 11.0 ± 0.6 kcal/mol, barrier 41.3 ± 0.6 kcal/mol
- C=NCC1[SiH2]/C1=C/O: ΔE -6.4 ± 0.6 kcal/mol, barrier 51.9 ± 0.6 kcal/mol
- C/N=C(\C=O)C1C[SiH2]1: ΔE -14.7 ± 0.6 kcal/mol, barrier 55.5 ± 2.1 kcal/mol
- C=C[SiH2]/C(C=O)=N/C: ΔE -21.4 ± 0.6 kcal/mol, barrier 56.5 ± 2.1 kcal/mol
- CN1CC(=[SiH2])/C1=C\O: ΔE 15.2 ± 0.6 kcal/mol, barrier 68.0 ± 2.1 kcal/mol
Start: CC(=C=N)N=C(C)C
- C/C(C#N)=N/C(C)C: ΔE -25.2 ± 0.6 kcal/mol, barrier 32.6 ± 0.6 kcal/mol
- CC1=NC(C)(C)C1=N: ΔE -9.8 ± 0.6 kcal/mol, barrier 34.3 ± 0.6 kcal/mol
- C=C(C)/N=C(/C)C=N: ΔE -8.5 ± 0.6 kcal/mol, barrier 34.5 ± 0.6 kcal/mol
- CC(C)=NC1(C)C=N1: ΔE 13.5 ± 0.6 kcal/mol, barrier 62.5 ± 0.6 kcal/mol
- CC1=NC(C)CC1=N: ΔE -31.8 ± 0.6 kcal/mol, barrier 70.6 ± 0.6 kcal/mol
Start: C=C=C(Cl)C(C)(C)C(=C)C
- C=C1C[C@]2(C)C(C)(C)[C@]12Cl: ΔE -5.0 ± 0.7 kcal/mol, barrier 32.2 ± 0.7 kcal/mol
- CC(C)=C(C)CCC#CCl: ΔE 5.9 ± 0.7 kcal/mol, barrier 37.9 ± 0.7 kcal/mol
- C=C(C)C(=C)C.CC#CCl: ΔE 24.3 ± 0.7 kcal/mol, barrier 63.0 ± 0.7 kcal/mol